Calculated relative energies of isomers, kJ/mol (electronic energies, gas phase; best shapes found; machine-learned potential, ±3 kJ/mol)

CO/C(C=S)=C(/C)O < C=C(O)/C(=C\S)OC < COC1=C(O)CC1S < CO[C@]1(C=S)C[C@@H]1O
0, 28, 59, 78

CNC(C)(/C=C\O)CO < C=C(CO)C(CO)NC < CN1[C@H](CO)[C@]1(C)CO < CN[C@@](C)(CO)[C@H]1CO1
0, 11, 35, 49